Calculated barriers (gas phase, electronic energies; relative to separate molecules; closed-shell steps only)

product, barrier (kcal/mol)

C=C(S)C1=CC1.CCC(N)(N)Br
CCC(N)(Br)NCC(S)=C1CC1	39.0 ± 0.8
C=NC#CO/C=C/N
C#CN.C=NC=C=O	44.7 ± 0.6
N[C@@H]1CN=C=C2O[C@H]21	50.7 ± 0.6
NC1C=[O+][C-]=C=NC1	55.3 ± 0.6
C=NC(=C=O)/C=C/N	55.5 ± 2.1
C=N/C=C1\OC1C=N	60.2 ± 0.6
CC#CNB(C)C
C=[B-](C)[NH+]=C=CC	55.4 ± 0.5
C.CB=NC#CC	74.5 ± 0.5
C=C[C]NB(C)C	76.7 ± 0.5
CC=C=NB(C)C	85.2 ± 0.5
C=C=C=NB(C)C.[H][H]	95.1 ± 0.6
C#C/N=C(\C)[SiH](C)C(=C)C
CC1=[N+]2[C-]=CC[C@@]2(C)[Si@@H]1C	51.8 ± 0.7
C=C(C)[SiH](C)/C(C)=C\C#N	53.9 ± 0.7